Lowest calculated barriers found (gas phase, no zero-point energy; reactants and products apart; machine-learned potential)

{
 "reactant": "CCN=C=C=C(F)CC",
 "reactions_kcal_mol": [
  {
   "product": "C=C.CC/C(F)=C\\C#N",
   "reaction_energy": -16,
   "barrier": 35,
   "error": 1,
   "type": "loss of ethylene"
  },
  {
   "product": "C/C=N\\[C]/C=C(/F)CC",
   "reaction_energy": 4,
   "barrier": 56,
   "error": 1,
   "type": "[1,4] hydrogen shift"
  },
  {
   "product": "C=C.CC/N=C\\C#CF",
   "reaction_energy": 43,
   "barrier": 66,
   "error": 1,
   "type": "loss of ethylene"
  },
  {
   "product": "CCC(F)C#CN1CC1",
   "reaction_energy": 19,
   "barrier": 83,
   "error": 1
  }
 ]
}

{
 "reactant": "CON1CC(C)=C1C(C)=O",
 "reactions_kcal_mol": [
  {
   "product": "C=C(C)/C(=N/OC)C(C)=O",
   "reaction_energy": -19,
   "barrier": 20,
   "error": 1,
   "type": "ring opening"
  },
  {
   "product": "C=O.CC(=O)C1=NCC1C",
   "reaction_energy": -23,
   "barrier": 31,
   "error": 1,
   "type": "loss of formaldehyde"
  },
  {
   "product": "C=C1CN(OC)/C1=C(\\C)O",
   "reaction_energy": 12,
   "barrier": 40,
   "error": 1,
   "type": "[1,5] hydrogen shift"
  },
  {
   "product": "CC(=O)C1=C(C)C=N1.CO",
   "reaction_energy": 14,
   "barrier": 53,
   "error": 2,
   "type": "loss of methanol"
  },
  {
   "product": "C=C1CN=C1C(C)=O.CO",
   "reaction_energy": -15,
   "barrier": 61,
   "error": 1,
   "type": "loss of methanol"
  }
 ]
}

{
 "reactant": "CC1(N=S)NO1.O=C=C(Br)OP",
 "reactions_kcal_mol": [
  {
   "product": "CC1(N2S[PH2]2OC(Br)=C=O)NO1",
   "reaction_energy": -36,
   "barrier": -2,
   "error": 2,
   "type": "[2+1] cycloaddition"
  }
 ]
}

{
 "reactant": "OCP1SN=CC=C1S",
 "reactions_kcal_mol": [
  {
   "product": "C=O.SC1=PSN=CC1",
   "reaction_energy": 22,
   "barrier": 42,
   "error": 1,
   "type": "loss of formaldehyde"
  },
  {
   "product": "C=O.SC1=PSNC=C1",
   "reaction_energy": 27,
   "barrier": 46,
   "error": 1,
   "type": "loss of formaldehyde"
  },
  {
   "product": "OCN1C=CC(S)=PS1",
   "reaction_energy": 7,
   "barrier": 56,
   "error": 1,
   "type": "[1,5] shift of a group"
  },
  {
   "product": "SC12C=CNSP1CO2",
   "reaction_energy": 20,
   "barrier": 58,
   "error": 1
  },
  {
   "product": "SC12CC=NSP1CO2",
   "reaction_energy": 10,
   "barrier": 60,
   "error": 1
  }
 ]
}